Easiest reactions found, calculated (gas phase, no zero-point energy; reactants and products apart)

reaction, barrier, reaction energy (kcal/mol)
COCC#CC=O>>C=C=CC=O.C=O,45.1 ± 0.3,2.2 ± 0.3
COCC#CC=O>>COC=C=C=CO,60.1 ± 0.3,9.8 ± 0.3
COCC#CC=O>>C=C=C=C=O.CO,69.2 ± 0.3,15.5 ± 0.3
CC(C)(C)CC(=O)C(O)Cl>>CC(C)(C)CC(=O)C=O.Cl,43.3 ± 0.7,15.6 ± 0.7
CC(C)(C)CC(=O)C(O)Cl>>CC(C)(C)C/C(O)=C(\O)Cl,74.0 ± 0.7,13.1 ± 0.7
CC(C)(C)CC(=O)C(O)Cl>>CC(C)(C)CC=O.O=CCl,99.7 ± 0.7,18.2 ± 0.7
S=C=C1NCS1>>C=[NH+]C([S-])=C=S,24.2 ± 2.0,2.2 ± 0.4
S=C=C1NCS1>>[S-]C1=C=[NH+]CS1,32.3 ± 2.1,-7.0 ± 0.4
S=C=C1NCS1>>S=C=C=[NH+]C[S-],34.2 ± 2.0,27.8 ± 2.0
S=C=C1NCS1>>[S-]/C=C1/[NH+]=CS1,63.5 ± 0.5,-6.3 ± 0.4
S=C=C1NCS1>>C=NC(S)=C=S,74.5 ± 0.4,-10.6 ± 0.4
C/N=N/C(C)(N)O>>C/N=N/C(C)=O.N,39.5 ± 0.5,10.6 ± 0.5
C/N=N/C(C)(N)O>>C/N=N/C(C)=N.O,57.5 ± 0.5,13.3 ± 0.5
C/N=N/C(C)(N)O>>CC(=N)O.CN=N,58.0 ± 0.5,12.6 ± 0.5
C/N=N/C(C)(N)O>>C=NNC(C)(N)O,67.7 ± 0.5,-0.3 ± 0.5
C/N=N/C(C)(N)O>>C.C/N=N/C(N)=O,82.4 ± 0.6,0.3 ± 0.5
C/N=N/C.CC1=CCNN1>>CNN(C)C1(C)C=CNN1,35.5 ± 0.8,-11.1 ± 0.7
O=C1C2=C(O)SCC1CSC2>>O=C1SC[C@H]2CSC[C@@H]1C2=O,46.5 ± 0.8,-23.7 ± 0.8
O=C1C2=C(O)SCC1CSC2>>C=C1C(=O)[C@H](C=S)CS[C@H]1O,48.1 ± 0.8,11.4 ± 0.8
O=C1C2=C(O)SCC1CSC2>>O=C=C1CSCC(CS)C1=O,48.4 ± 0.8,-5.1 ± 0.8
O=C1C2=C(O)SCC1CSC2>>C=CCSCC(=C=O)C(O)=S,54.0 ± 0.8,10.0 ± 0.8
O=C1C2=C(O)SCC1CSC2>>OC1=C2CSCC(=C2O)CS1,76.6 ± 0.8,49.3 ± 0.8
O=C1C2=C(O)SCC1CSC2>>O=C1SC[C@H]2CSC[C@H]1C2=O,81.5 ± 0.8,7.2 ± 0.8
O=C1C2=C(O)SCC1CSC2>>O=C1SCC2CSCC1=C2O,93.3 ± 0.9,17.8 ± 0.8
C#COC(=C)F.C/C=N\C1CS1>>C#CO[C@H](F)C[C@@H](C)/N=C1/CS1,39.3 ± 0.9,-28.3 ± 0.8
CC(=O)NCC(=O)C(O)C(C)C>>CC(C)/C(O)=C1/CNC(C)(O)O1,53.0 ± 0.8,23.5 ± 0.8
CC(=O)NCC(=O)C(O)C(C)C>>C=C1NC[C@](O)([C@@H](O)C(C)C)O1,57.0 ± 0.8,23.9 ± 0.8
CC(=O)NCC(=O)C(O)C(C)C>>CC(=O)N/C=C(/O)C(O)C(C)C,73.6 ± 0.8,12.4 ± 0.8
CC(=O)NCC(=O)C(O)C(C)C>>C.CC(C)C(O)C(=O)CN=C=O,90.6 ± 0.8,19.6 ± 0.8
C=C=C(/C=C/C)N(C)O>>C=C1C(N(C)O)=CC1C,33.2 ± 0.7,-7.7 ± 0.6
C=C=C(/C=C/C)N(C)O>>C=C=C=CCC.C=NO,58.7 ± 0.7,18.4 ± 0.6
C=C=C(/C=C/C)N(C)O>>C=C=C(/C=C/C)N=C.O,64.6 ± 0.6,-23.6 ± 0.6
CC(=O)NCC(=O)CO>>CC(=O)N/C=C(\O)CO,34.4 ± 0.6,6.6 ± 0.6
CC(=O)NCC(=O)CO>>CC1(O)NC/C(=C/O)O1,46.4 ± 0.6,20.6 ± 0.6
CC(=O)NCC(=O)CO>>CC1=NCC(O)(CO)O1,48.1 ± 0.6,7.6 ± 0.6
CC(=O)NCC(=O)CO>>C/C(O)=N\CC(=O)CO,48.9 ± 0.6,13.7 ± 0.6
CC(=O)NCC(=O)CO>>C=C1NCC(O)(CO)O1,58.2 ± 0.6,21.1 ± 0.6
CC(=O)NCC(=O)CO>>C=C(O)NCC(=O)CO,69.2 ± 0.6,26.7 ± 0.6
CC(=O)NCC(=O)CO>>C.O=C=NCC(=O)CO,92.5 ± 0.6,17.6 ± 0.6
CC(C)CC(=O)C(O)[N+](=O)[O-]>>CC(C)CC(=O)C=O.O=NO,26.2 ± 0.8,13.5 ± 0.8
CC(C)CC(=O)C(O)[N+](=O)[O-]>>CC(C)CC(=O)O/[N+]([O-])=C\O,50.3 ± 0.8,12.5 ± 0.8
CC(C)CC(=O)C(O)[N+](=O)[O-]>>CC(C)CC(=O)C(O)ON=O,54.4 ± 0.8,-2.4 ± 0.8
CC(C)CC(=O)C(O)[N+](=O)[O-]>>CC(C)CC(=O)/C(O)=[N+](/[O-])O,60.5 ± 0.8,4.9 ± 0.8
CC(C)CC(=O)C(O)[N+](=O)[O-]>>CC(C)CC=O.O=C[N+](=O)[O-],106.2 ± 0.8,26.2 ± 0.8
C#C/N=C(/C)F.CC1C=NO1>>C[C@H]1ON2[C@H]1C=C=N[C@@]2(C)F,16.9 ± 0.8,-16.9 ± 0.8
C#C/N=C(/C)F.CC1C=NO1>>C#CN(C(=C)F)[C@H]1NO[C@@H]1C,33.3 ± 0.8,1.8 ± 0.8